Isomers by computed energy, kJ/mol (electronic energies, gas phase; best shapes found)

CO[C@@]1(N)NC=N[C@]1(C)N  0
COC(=N)C(C)(N)NC=N  4 ± 3
COC(=N)C(C)(N)/N=C/N  5 ± 3

NC(O)C(=O)/N=C/F  0
NC(O)(C=O)/N=C/F  27 ± 2
O[C@@H]1N[C@@]1(O)/N=C/F  107 ± 2

N=NC(=S)C1=NC(Cl)CC1  0
N=N/C(SCl)=C1/CCC=N1  20 ± 3
N/N=C(/[S-])C1=[N+]=C(Cl)CC1  66 ± 9
[NH2+]=NC(=S)C1=CCC(Cl)[N-]1  100 ± 9

O=[N+]([O-])C1C=CCC1  0
O=NOC1C=CCC1  12 ± 2
[O-]/[N+](O)=C1/C=CCC1  31 ± 2